Easiest reactions found, calculated (gas phase, no zero-point energy; relative to separate molecules; products apart, ions in contact; closed-shell steps only)

Reactions of C1=C[C@H]2N[C@H]2S1.C=C1NC1C#N
→ N#C[C@@H]1N=C1C[C@H]1C[C@H]2N[C@H]2S1: activation energy 26.1 ± 0.9 kcal/mol, reaction energy -31.5 ± 0.8 kcal/mol
→ N#C[C@H]1C(=N)C[C@H]2S[C@@H]3N[C@@H]3[C@H]21: activation energy 35.3 ± 2.2 kcal/mol, reaction energy -65.9 ± 0.8 kcal/mol
→ C=C1NC1=C=N[C@@H]1C[C@H]2N[C@H]2S1: activation energy 49.8 ± 0.9 kcal/mol, reaction energy 19.5 ± 0.8 kcal/mol
→ C1=C[C@H]2N[C@H]2S1.CC1=NC1C#N: activation energy 50.1 ± 0.9 kcal/mol, reaction energy -10.4 ± 0.8 kcal/mol
Reactions of CNOC(CBr)/N=C/N(C)O
→ CN(O)C/N=C/CBr.CN=O: activation energy 51.5 ± 0.8 kcal/mol, reaction energy 31.9 ± 0.8 kcal/mol
→ C=N.CN(O)/C=N/C(O)CBr: activation energy 65.2 ± 0.8 kcal/mol, reaction energy -18.0 ± 0.8 kcal/mol
→ C=N/C=N/C(CBr)ONC.O: activation energy 67.5 ± 0.8 kcal/mol, reaction energy -15.3 ± 0.8 kcal/mol
→ CN=C=NC(CBr)ONC.O: activation energy 78.5 ± 0.8 kcal/mol, reaction energy -20.8 ± 0.8 kcal/mol
Reactions of CNCC(=C=O)OCS
→ C=S.CNCC(=O)C=O: activation energy 34.0 ± 2.1 kcal/mol, reaction energy -1.2 ± 0.6 kcal/mol
→ CNC/C(=C\[O-])OC=[SH+]: activation energy 38.7 ± 0.6 kcal/mol, reaction energy 23.0 ± 2.1 kcal/mol
→ C=S.CNCC(O)=C=O: activation energy 41.6 ± 0.6 kcal/mol, reaction energy 15.4 ± 0.6 kcal/mol
→ CNCC1=C(O)SCO1: activation energy 46.6 ± 0.6 kcal/mol, reaction energy -22.4 ± 0.6 kcal/mol
→ C=NC.OC#COCS: activation energy 53.4 ± 0.6 kcal/mol, reaction energy 51.4 ± 0.6 kcal/mol
→ C=C(C=O)OCS.C=N: activation energy 54.5 ± 0.7 kcal/mol, reaction energy 3.5 ± 0.7 kcal/mol
→ C=NC/C(=C\O)OCS: activation energy 54.7 ± 0.7 kcal/mol, reaction energy -7.2 ± 0.6 kcal/mol
→ C=NC.O=C=COCS: activation energy 65.9 ± 0.7 kcal/mol, reaction energy 20.1 ± 0.6 kcal/mol
→ CNCC1(C#[O+])CO1.[SH-]: activation energy 67.5 ± 2.1 kcal/mol, reaction energy 55.4 ± 2.1 kcal/mol
Reactions of O=C=C1SCCCC1F
→ O=C(F)C1=CCCCS1: activation energy 44.4 ± 0.6 kcal/mol, reaction energy -20.8 ± 0.6 kcal/mol
→ C=CCC(F)C(=S)C=O: activation energy 63.2 ± 0.7 kcal/mol, reaction energy 20.4 ± 0.6 kcal/mol
→ FC1CCCC1=S.[C-]#[O+]: activation energy 72.8 ± 2.1 kcal/mol, reaction energy 1.6 ± 0.6 kcal/mol
→ C=CCC(F)C(S)=C=O: activation energy 79.2 ± 2.1 kcal/mol, reaction energy 20.1 ± 0.6 kcal/mol
Reactions of NO[C@H]1C=COC[C@@H]1O
→ N=O.OC1C=CCOC1: activation energy 55.2 ± 0.7 kcal/mol, reaction energy 32.0 ± 0.6 kcal/mol
Reactions of CN(CF)N/N=C\N
→ CNCF.N=CN=N: activation energy 37.8 ± 0.6 kcal/mol, reaction energy 8.9 ± 0.6 kcal/mol